Computed activation energies (gas phase, electronic energies; closed-shell steps only)

reaction, barrier (kcal/mol)
CC1(CCS)CSSC1 -> CC1(CSS)CCSC1 | 65 ± 2
CC1(CCS)CSSC1 -> CC(C=S)(CS)CCS | 67 ± 2
CC1(CCS)CSSC1 -> C=CC1(C)CSSC1.S | 68 ± 1
CC1(CCS)CSSC1 -> C=S.CC1(C)CSSC1 | 83 ± 1
C=C(CNO)C(=N)C(C)C -> C/C(C[NH+]=O)=C(\[NH-])C(C)C | 46 ± 1
C=C(CNO)C(=N)C(C)C -> C=C(C=N)C(=N)C(C)C.O | 65 ± 1
C=C(CNO)C(=N)C(C)C -> CC(C)C(=N)C1CN(O)C1 | 71 ± 2
C=C(CNO)C(=N)C(C)C -> CC(C)C(=N)C1CNOC1 | 73 ± 1
C[C@@H]1O[C@@H]1C#CN -> C=COC=C=CN | 45 ± 1
C[C@@H]1O[C@@H]1C#CN -> CC(=O)CC#CN | 50 ± 2
C[C@@H]1O[C@@H]1C#CN -> CC1C=C=C(N)O1 | 51 ± 1
C[C@@H]1O[C@@H]1C#CN -> CC(O)C=C=C=N | 52 ± 1
C[C@@H]1O[C@@H]1C#CN -> C=CC(O)C#CN | 63 ± 1
C[C@@H]1O[C@@H]1C#CN -> C[C@@H]1O[C@@H]1C=C=N | 74 ± 1
C=C(Br)C(C)(O)S -> C=C(Br)C(C)=S.O | 39 ± 1
C=C(Br)C(C)(O)S -> C=C(Br)C(C)=O.S | 46 ± 1
C=C(Br)C(C)(O)S -> C[C@]1(Br)S[C@@]1(C)O | 59 ± 2
C=C(Br)C(C)(O)S -> C=C(O)C(=C)Br.S | 61 ± 1
C=C(Br)C(C)(O)S -> C=C(S)C(=C)Br.O | 71 ± 1